Isomers, calculated energies in kJ/mol (gas phase, electronic energies; best shapes found; from a machine-learned potential)

| isomer | energy |
|---|---|
| CO[C@@](C)(O)C1=N[C@@]1(Br)ON | 0 |
| CO[C@@](C)(O)[C@@]12NO[C@]1(Br)N2 | 28 ± 3 |
| COC(C)(O)[C]/N=C(/Br)ON | 87 ± 3 |

| isomer | energy |
|---|---|
| CN[C@@H]1CC[C@H](C)/C1=C(/C)O | 0 |
| C/C=C(\C(C)=O)C(CC)NC | 24 ± 3 |
| C=C/C(=C(/C)O)C(CC)NC | 69 ± 3 |
| CC[C@@H](NC)[C@]1(CC)CC1=O | 127 ± 3 |

| isomer | energy |
|---|---|
| C=C1C(=O)C(C)(C)CC1C | 0 |
| C=C1CCCC(C)(C)C1=O | 3 ± 2 |
| C=C=C(O)C(C)(C)CC=C | 198 ± 2 |

| isomer | energy |
|---|---|
| N/C=C\c1ccco1 | 0 |
| N=CCc1ccco1 | 21 ± 2 |
| N=C/C=C1\CC=CO1 | 66 ± 2 |
| N=CC=C=C/C=C\O | 154 ± 3 |

| isomer | energy |
|---|---|
| C=C1C(C)=[N+]([O-])[C@](C)(F)[C@@H]1C | 0 |
| C#C[C@@H](C)[C@@](C)(F)/C(C)=N/O | 133 ± 3 |
| C=C1[C@@H](C)[C@@](C)(F)[C@@]1(C)N=O | 160 ± 3 |

| isomer | energy |
|---|---|
| NCC=O | 0 |
| N=CCO | 16 ± 1 |
| N/C=C\O | 18 ± 1 |
| N[C]CO | 154 ± 1 |
| NC[C]O | 197 ± 1 |